Lowest calculated barriers found (gas phase, no zero-point energy; relative to separate molecules; products apart, ions in contact; closed-shell steps only; machine-learned potential)

reaction, barrier, reaction energy (kJ/mol)
COCC=[N+]([O-])[O-]>>COC[C]N([O-])O  214 ± 2  146 ± 2
COCC=[N+]([O-])[O-]>>COC[CH-]ON=O  308 ± 2  167 ± 2
CC/C(CCCN)=N/C>>CCC1(NC)CCCN1  212 ± 3  -25 ± 3
CC/C(CCCN)=N/C>>C=NC(=C)CC.CCN  350 ± 3  98 ± 3
CC/C(CCCN)=N/C>>C=N.CCC(CC)=NC  446 ± 3  91 ± 3
CN1CC(=O)C2=C1SCO2>>C=[O+]C1=C([S-])N(C)CC1=O  182 ± 3  107 ± 3
CN1CC(=O)C2=C1SCO2>>Cn1cc(O)c2c1SCO2  287 ± 3  27 ± 3
CN1CC(=O)C2=C1SCO2>>CN1C=C(OC=S)C(=O)C1  318 ± 3  10 ± 3
CN1CC(=O)C2=C1SCO2>>C[C@@]12SCO[C@@]13C(=O)CN23  329 ± 9  108 ± 3
CC[C@@H]1N[C@@]1(C)F>>CCC1N=C1C.F  227 ± 2  83 ± 2
CC[C@@H]1N[C@@]1(C)F>>CCC(F)C(C)=N  256 ± 2  -61 ± 2
CC[C@@H]1N[C@@]1(C)F>>C=C1NC1CC.F  257 ± 2  115 ± 2
CC[C@@H]1N[C@@]1(C)F>>CCC/N=C(/C)F  258 ± 2  -68 ± 2
CC[C@@H]1N[C@@]1(C)F>>CCC1=C(C)N1.F  286 ± 2  211 ± 2
CC[C@@H]1N[C@@]1(C)F>>C=C(F)C(N)CC  303 ± 2  -24 ± 2
CCCO/C=C(\C)S>>C=CC.CC(S)C=O  200 ± 2  32 ± 2
CCC(C)N=O.NC1=C(O)NN1>>CC[C@@H](C)N(O)[C@]1(O)NNC1=N  64 ± 4  -158 ± 4
C[C@@H]1OC(C)(C)CC[C@H]1N>>C=C(C)CC[C@@H](N)[C@H](C)O  295 ± 3  72 ± 3
C[C@@H]1OC(C)(C)CC[C@H]1N>>CC1C=CCC(C)(C)O1.N  319 ± 3  65 ± 3
C[C@@H]1OC(C)(C)CC[C@H]1N>>CCOC(C)(C)CCC=N  357 ± 9  87 ± 3
C[C@@H]1OC(C)(C)CC[C@H]1N>>CC(=O)C(N)CCC(C)C  384 ± 9  13 ± 3
C[C@@H]1OC(C)(C)CC[C@H]1N>>CCC(C)(C)OC(C)C=N  437 ± 3  81 ± 3
C[C@@H]1OC(C)(C)CC[C@H]1N>>C=C(C)O[C@@H](C)[C@H](N)CC  486 ± 3  83 ± 3
N=NCC(C#CCO)/N=C/N>>N=CNC(C#CCO)CN=N  201 ± 3  -6 ± 3
N=NCC(C#CCO)/N=C/N>>N=CN1/C(=C/CO)C1CN=N  255 ± 3  46 ± 3
N=NCC(C#CCO)/N=C/N>>N=NCC1C(=C=CO)N1CN  299 ± 3  129 ± 3
CCC(=CCF)CC>>C=CC(F)(CC)CC  248 ± 2  -20 ± 2
CCC(=CCF)CC>>C=C=C(CC)CC.F  309 ± 2  88 ± 2
CCC(=CCF)CC>>C.C=C(/C=C\F)CC  343 ± 9  72 ± 2
CC/C(C)=C\F.N=CC1(S)NO1>>C=C(CC)[C@@H](F)[C@H](N)[C@]1(S)NO1  135 ± 4  -84 ± 4
CC/C(C)=C\F.N=CC1(S)NO1>>CC[C@@H](C)[C@@H](F)/N=C\[C@@]1(S)NO1  334 ± 4  -76 ± 4
CCC(C)[SiH3].O=C1OC(=O)C1=S>>CCC(C)[SiH2][SH+]C1=C([O-])OC1=O  67 ± 4  -37 ± 4
CCC(C)[SiH3].O=C1OC(=O)C1=S>>CCC(C)[SiH2]OC(=O)C(=S)C=O  135 ± 4  -208 ± 4
CS(=O)c1ccon1>>C[S+]=O.N#C/C=C\[O-]  186 ± 9  66 ± 9
CS(=O)c1ccon1>>CS(=O)N=C=CC=O  190 ± 9  -23 ± 2
CS(=O)c1ccon1>>[CH2-][S+](O)c1ccon1  219 ± 2  122 ± 2
CS(=O)c1ccon1>>C[S+](O)/C(C#N)=C/[O-]  398 ± 2  -51 ± 2